Computed reactions and barriers (electronic energies, gas phase; closed-shell steps only; machine-learned potential)

C/N=C1\C=[N:1][NH:2]CC1=N → C/N=C1\[CH-][NH+:1]=[N:2]CC1=N ([1,2] hydrogen shift): broken N2–H3; formed N1–H3; barrier 68.5 ± 0.6 kcal/mol, ΔE +14.8 ± 0.6 kcal/mol

C/N=C1\C=[N:1]N[CH2:2]C1=N → C[N-]c1c[nH:1][nH+][cH:2]c1=N (hydrogen shift): broken C2–H3; formed N1–H3; barrier 85.5 ± 0.7 kcal/mol, ΔE +32.0 ± 0.6 kcal/mol

C/N=C1/C(=N)CN[N:2]=[CH:1]1 → C/N=C1/C(=N)CN[NH:2][C:1]1 ([1,2] hydrogen shift): broken C1–H3; formed N2–H3; barrier 87.7 ± 0.6 kcal/mol, ΔE +41.4 ± 0.6 kcal/mol

C/N=C1\C=N[NH:1][CH2:2][C:3]1=N → C/N=C(\C=N/[N:1]=[CH2:2])[CH:3]=N (rearrangement): broken N1–H4, C2–C3; formed C3–H4; barrier 92.1 ± 2.1 kcal/mol, ΔE +21.3 ± 0.6 kcal/mol

N=C1CN[N:2]=C/C1=N\[CH3:1] → N=C1CN[NH:2]C=C1N=[CH2:1] ([1,5] hydrogen shift): broken C1–H3; formed N2–H3; barrier 95.4 ± 0.6 kcal/mol, ΔE +8.4 ± 0.6 kcal/mol

C/N=C1\C=NN[CH2:1][C:2]1=[NH:3] → C/N=C(\C=N/N[CH3:1])[C:2]#[N:3] (rearrangement): broken C1–C2, N3–H4; formed C1–H4; barrier 105.9 ± 0.7 kcal/mol, ΔE +11.9 ± 0.6 kcal/mol